Computed activation energies (electronic energies, gas phase; closed-shell steps only; from a machine-learned potential)

product, barrier (kcal/mol)

Reactions of CNC(C(=O)O)C(C)C
C/[NH+]=C(\C(=O)[O-])C(C)C.[H][H]	63.1 ± 0.7  (loss of hydrogen)
C/N=C/C(C)C.O.[C-]#[O+]	68.7 ± 0.6
CNCC(C)C.O=C=O	77.6 ± 0.6  (loss of carbon dioxide)
CNC(=C(O)O)C(C)C	79.9 ± 0.6  ([1,3] hydrogen shift)
CNC(=C=O)C(C)C.O	86.1 ± 0.7  (loss of water)
CNC1C(C)(C)C1(O)O	96.2 ± 0.6


Reactions of O=C(O)C(Cl)NO
Cl.O=C(O)/C=N\O	30.6 ± 0.5  (loss of hydrogen chloride)
OC1(O)ONC1Cl	54.9 ± 0.5
N=C(Cl)C(=O)O.O	57.7 ± 0.5  (loss of water)
N=CCl.O=C(O)O	63.4 ± 0.5
[NH2+]=C(Cl)C(=O)O.[OH-]	66.5 ± 0.5  (loss of hydroxide)


Reactions of Cc1ccc(C(NS)C(=O)O)cc1
Cc1ccc(CNS)cc1.O=C=O	78.6 ± 0.9  (loss of carbon dioxide)
CC1=CC=C2[C@@H](NS)C(=O)O[C@@H]2C1	80.2 ± 1.0


Reactions of N#CNC(CN)C(=O)O
N=C1NC(CN)C(=O)O1	46.3 ± 0.6
N/C=C/C(=O)O.N=C=N	55.1 ± 0.6
N=C=NC(CN)C(=O)O	82.5 ± 0.6


Reactions of Nc1ccc(C(N)C(=O)O)cc1
NCc1ccc(N)cc1.O=C=O	76.3 ± 0.8  (loss of carbon dioxide)
NC(=C=O)c1ccc(N)cc1.O	82.1 ± 0.8  (loss of water)


Reactions of NC([SiH3])C(=O)O
[O-]/C(O)=C\[NH2+][SiH3]	27.1 ± 0.4  ([1,2] shift of a group)
NC=C=O.O[SiH3]	44.8 ± 0.4
[NH3+]C([SiH2-])C(=O)O	51.2 ± 0.5  ([1,3] hydrogen shift)
NC([SiH3])=C(O)O	68.3 ± 0.4  ([1,3] hydrogen shift)
OC1(O)NC1[SiH3]	71.0 ± 0.4
NC([SiH3])=C=O.O	76.8 ± 0.4  (loss of water)
NC[SiH3].O=C=O	79.1 ± 0.4  (loss of carbon dioxide)


Reactions of NCNC(C(=O)O)C(=O)O
NCNC=C(O)O.O=C=O	36.7 ± 0.7  (loss of carbon dioxide)
C=NC(C(=O)O)C(=O)O.N	48.9 ± 0.7  (loss of ammonia)
NCNC=C=O.O.O=C=O	52.4 ± 0.7
O=C(O)C1NCNC1(O)O	64.9 ± 0.8
NCNC(C(=O)O)=C(O)O	67.3 ± 0.7  ([1,3] hydrogen shift)
NCNC(=C=O)C(=O)O.O	76.6 ± 0.7  (loss of water)
NCN1C(=O)C1C(=O)O.O	80.4 ± 0.7  (loss of water)


Reactions of NC(C(=O)O)C1CCC1
OC1(O)NC1C1CCC1	70.6 ± 0.6
N.O=C(O)C=C1CCC1	71.2 ± 0.6  (loss of ammonia)
NCC1CCC1.O=C=O	77.2 ± 0.6  (loss of carbon dioxide)
NC(=C=O)C1CCC1.O	83.9 ± 0.6  (loss of water)